Calculated reaction energies (gas phase, electronic energies; products apart; ±0.03 eV)

reaction, reaction energy (eV)
C=CSC(O)(O)/C(C)=C/ON -> C/C(=C\ON)C(=O)O.CC=S | -0.48
C=CSC(O)(O)/C(C)=C/ON -> CC(=C(O)O)C(CC=S)ON | -0.20
C=CCC[C@](F)(CO)[C@@H](C)O -> C=CC/C=C(/CO)C(C)O.F | 0.67
C=CCC[C@](F)(CO)[C@@H](C)O -> C=CCC/C(=C\O)C(C)O.F | 0.55
C=CCC[C@](F)(CO)[C@@H](C)O -> C=CCC/C(CO)=C(\C)O.F | 0.38
C=CCC[C@](F)(CO)[C@@H](C)O -> C[C@@H](O)[C@@]1(CO)CC[C@@H](F)C1 | -0.85
C=CCC[C@](F)(CO)[C@@H](C)O -> C=CCCC(F)CO.CC=O | 0.60
C=CCC[C@](F)(CO)[C@@H](C)O -> C=CC/C=C(\F)CO.CCO | 1.18
C=CCC[C@](F)(CO)[C@@H](C)O -> C#C.CC[C@](F)(CO)[C@@H](C)O | 1.58
C#C[C@H](Br)O[C@H](O)OC -> C#CC(O)Br.COC=O | -0.01
C#C[C@H](Br)O[C@H](O)OC -> C#CC(Br)OC=O.CO | 0.28
C#C[C@H](Br)O[C@H](O)OC -> C=C=CBr.COC(=O)O | -0.81
OCO[C@H]1C=C[C@@H](Cl)O1 -> C=O.O=C/C=C\C(O)Cl | 1.04
OCO[C@H]1C=C[C@@H](Cl)O1 -> OCO[C@@H]1OC=C[C@@H]1Cl | 0.14
OCO[C@H]1C=C[C@@H](Cl)O1 -> O=CC(Cl)/C=C/OCO | 0.50
OCO[C@H]1C=C[C@@H](Cl)O1 -> C=O.O[C@H]1C=C[C@@H](Cl)O1 | 0.69
OCO[C@H]1C=C[C@@H](Cl)O1 -> ClC1CC=CO1.O=CO | -0.23
OCO[C@H]1C=C[C@@H](Cl)O1 -> Cl[C@@H]1C[C@@H]2OCO[C@@H]2O1 | -0.43
OCO[C@H]1C=C[C@@H](Cl)O1 -> O=C(C/C=C/Cl)OCO | -0.66
OCO[C@H]1C=C[C@@H](Cl)O1 -> Cl[C@H]1O[C@@H]2C[C@H]1OCO2 | -0.18
C[C@H](Cl)C1=C[C@H](O)C1 -> C=C(/C=C/O)C(C)Cl | -0.43
C[C@H](Cl)C1=C[C@H](O)C1 -> C=C(CC=O)C(C)Cl | -0.68
C[C@H](Cl)C1=C[C@H](O)C1 -> C/C(=C\C=O)C(C)Cl | -0.82
C[C@H](Cl)C1=C[C@H](O)C1 -> C[C@H](Cl)[C@@H]1C[C@H]2O[C@@H]12 | 0.54
CC(S)OCCl -> CC=S.OCCl | 0.76
CC(S)OCCl -> C=COCCl.S | 1.06
CC(S)OCCl -> CC(=S)OCCl.[H][H] | 1.01
CC(S)OCCl -> C.S=COCCl | 0.59
CC(S)OCCl -> SCCOCCl | 0.15